OCCO with 4 partners: lowest computed barriers found (electronic energies, gas phase; reactants and products apart; ±0.4 kcal/mol)

barrier and reaction energy in kcal/mol
phosphaethene → CPOCCO   26.2   -35.5
formic acid → OCCOC(O)O   38.7   -1.8
hydrogen cyanide → N=COCCO   52.7   -13.7
hydrogen chloride → Cl.O=CCO.[H][H]   53.7   24.5